Loss of fluoromethane, calculated (gas phase, no zero-point energy; closed-shell steps only; machine-learned potential)

barrier in kcal/mol
- CC(C)(C)C(=O)F → CC(C)=C=O.CF: 112.2 ± 0.5
- C=C(CF)C(C)OCN(C)C → C#CC(C)OCN(C)C.CF: 107.1 ± 0.8
- N[C@H](CF)[C@@H]1CC12C=NN=C2 → CF.N=CC1CC12C=NN=C2: 85.9 ± 2.1
- C=NOC(F)(CC)OC → C=NOC(=O)CC.CF: 76.7 ± 0.6